Lowest calculated barriers found (gas phase, no zero-point energy; products apart)

Reactant: C=C(C)C(C)C(O)=S
Product: C=C(C)C(C)C(=O)S
Barrier: 1.24 ± 0.02 eV
Reaction energy: -0.13 ± 0.02 eV

Reactant: C=C(C)C(C)C(O)=S
Product: CC=C(C)C.O=C=S
Barrier: 1.49 ± 0.02 eV
Reaction energy: -0.43 ± 0.02 eV

Reactant: C=C(C)C(C)C(O)=S
Product: C=C1C[C@](O)(S)[C@H]1C
Barrier: 2.85 ± 0.02 eV
Reaction energy: 0.87 ± 0.02 eV

Reactant: C=C(C)C(C)C(O)=S
Product: C=C1CS[C@H](O)[C@H]1C
Barrier: 3.04 ± 0.09 eV
Reaction energy: -0.03 ± 0.02 eV


Reactant: CC[C@H](C)[C@@H](F)Br
Product: Br.CC/C(C)=C/F
Barrier: 2.33 ± 0.02 eV
Reaction energy: 0.84 ± 0.02 eV

Reactant: CC[C@H](C)[C@@H](F)Br
Product: CC/C(C)=C\Br.F
Barrier: 2.89 ± 0.02 eV
Reaction energy: 0.52 ± 0.02 eV

Reactant: CC[C@H](C)[C@@H](F)Br
Product: CC[C@@H](F)[C@H](C)Br
Barrier: 3.03 ± 0.03 eV
Reaction energy: -0.14 ± 0.02 eV

Reactant: CC[C@H](C)[C@@H](F)Br
Product: CC[C@@H](Br)[C@@H](C)F
Barrier: 3.09 ± 0.02 eV
Reaction energy: -0.09 ± 0.02 eV

Reactant: CC[C@H](C)[C@@H](F)Br
Product: CC/C=C/Br.CF
Barrier: 4.79 ± 0.02 eV
Reaction energy: 1.26 ± 0.02 eV

Reactant: CC[C@H](C)[C@@H](F)Br
Product: C=CCC.FCBr
Barrier: 4.83 ± 0.02 eV
Reaction energy: 1.29 ± 0.02 eV


Reactant: C#C/N=C(/CC)PCC
Product: C=C=N/C(CC)=P/CC
Barrier: 1.41 ± 0.03 eV
Reaction energy: -0.36 ± 0.03 eV

Reactant: C#C/N=C(/CC)PCC
Product: C#CNC(=P)CC.C=C
Barrier: 2.56 ± 0.03 eV
Reaction energy: 1.27 ± 0.03 eV

Reactant: C#C/N=C(/CC)PCC
Product: C=C=NC1(PCC)CC1
Barrier: 3.38 ± 0.03 eV
Reaction energy: 0.02 ± 0.03 eV